Easiest reactions found, calculated (gas phase, electronic energies; relative to the pair in contact; products in contact; machine-learned potential, ±0.04 eV)

reaction, barrier, reaction energy (eV)
COC(=O)/C=C/C(C)C.[CH2-]C#N>>CO/C([O-])=C/C(CC#N)C(C)C  0.19  -1.05
COC(=O)/C=C/C(C)C.[CH2-]C#N>>COC(=O)C([CH-]C(C)C)CC#N  0.79  0.26
COC(=O)/C=C/C(C)C.[CH2-]C#N>>C=C=N.CO/C([O-])=C/C=C(C)C  0.83  0.57
COC(=O)/C=C/C(C)C.[CH2-]C#N>>CC#N.COC(=O)/C=[C-]/C(C)C  0.91  0.66